Calculated barriers (electronic energies, gas phase; relative to separate molecules; closed-shell steps only)

C[B:1]1C[CH:2](C)[C:3]1=O>>C[B-:1]1([C:3]#[O+])C[CH:2]1C
broken C2–C3; formed B1–C2
Ea = 0.08 ± 0.02 eV

CC1[CH2:2][B:1](C)[C:3]1=[O:4]>>C[C@H]1[CH2:2][C@:3]12[B:1](C)[O:4]2
broken B1–C2; formed B1–O4, C2–C3
Ea = 1.25 ± 0.02 eV

C[B:1]1[CH2:2][CH:3](C)[C:4]1=O>>C[BH-:1](/[CH:2]=[CH:3]/C)[C:4]#[O+]
broken C2–H5, C3–C4; formed B1–H5
Ea = 1.56 ± 0.02 eV

CC1[CH2:2][B:1](C)[C:3]1=O>>CC([CH:2]=[B:1]C)[CH:3]=O
broken B1–C3, C2–H4; formed C3–H4
Ea = 1.64 ± 0.02 eV

CC1[CH2:2][B:1](C)[C:3]1=O>>CC(/[CH:2]=[B:1]/C)[CH:3]=O
broken B1–C3, C2–H4; formed C3–H4
Ea = 1.70 ± 0.02 eV

* * *

FCCC([NH2:1])[SH:2]>>FCCC([NH3+:1])[S-:2]
broken S2–H3; formed N1–H3
Ea = 1.42 ± 0.02 eV

FCC[CH:2]([NH2:1])[SH:3]>>FCC[CH:2]=[NH:1].[SH2:3]
broken N1–H4, C2–S3; formed S3–H4
Ea = 1.80 ± 0.02 eV

N[CH:1]([SH:2])[CH2:3]CF>>N/[CH:1]=[CH:3]/CF.[SH2:2]
broken C1–S2, C3–H4; formed S2–H4
Ea = 2.26 ± 0.02 eV

NC(S)[CH2:1][CH2:2][F:3]>>NC(S)[CH:1]=[CH2:2].[FH:3]
broken C1–H4, C2–F3; formed F3–H4
Ea = 2.78 ± 0.02 eV

N[CH:1](CCF)[SH:2]>>N[C:1](CCF)=[S:2].[H:3][H:4]
broken C1–H3, S2–H4; formed H3–H4
Ea = 3.22 ± 0.02 eV

N[CH:1](S)C[CH2:2][F:3]>>N[C:1]1(S)C[CH2:2]1.[FH:3]
broken C1–H4, C2–F3; formed C1–C2, F3–H4
Ea = 3.88 ± 0.02 eV

* * *

C[NH:4][CH2:3][CH2:2]C(P)=[CH2:1]>>C[N:4]=[CH2:3].PC([CH3:1])=[CH2:2]
broken C2–C3, N4–H5; formed C1–H5
Ea = 2.21 ± 0.02 eV

CNCC[C:2](=[CH2:1])[PH2:3]>>CNCC[CH:2]1[CH2:1][PH:3]1
broken P3–H4; formed C1–P3, C2–H4
Ea = 2.45 ± 0.09 eV

C[NH:3]CC[C:2](P)=[CH2:1]>>C[N:3]1CC[C:2]1(P)[CH3:1]
broken N3–H4; formed C1–H4, C2–N3
Ea = 3.04 ± 0.02 eV

P[C:2](CCN[CH3:3])=[CH2:1]>>P[C:2]1([CH3:1])CCN[CH2:3]1
broken C3–H4; formed C1–H4, C2–C3
Ea = 4.11 ± 0.02 eV

* * *

C#C[CH:1]1[CH2:2][C:3](=O)[S:4]1>>C#C[CH:1]=[CH2:2].O=[C:3]=[S:4]
broken C1–S4, C2–C3
Ea = 2.04 ± 0.02 eV

C#C[CH:1]1[CH2:2][C:3](=O)[S:4]1>>C#C[CH:1]=[S:4].O=[C:3]=[CH2:2]
broken C1–C2, C3–S4
Ea = 2.55 ± 0.02 eV

C#CC1[CH2:1][C:2](=O)[S:3]1>>C#CC([CH:1]=[C:2]=O)[SH:3]
broken C1–H4, C2–S3; formed S3–H4
Ea = 2.87 ± 0.02 eV

O=[C:3]1CC([C:2]#[CH:1])[S:4]1>>O=[C:3]1CC2[C:2](=[CH:1]1)[S:4]2
broken C3–S4; formed C1–C3, C2–S4
Ea = 3.21 ± 0.02 eV

C#CC1SC(=[O:2])[CH2:1]1>>C#CC1SC([OH:2])=[CH:1]1
broken C1–H3; formed O2–H3
Ea = 3.72 ± 0.02 eV

* * *

C/[N:2]=N\[CH3:1].SCN1C[C:4]1=[CH2:3]>>C[N:2](N=[CH2:1])[CH2:3][CH:4]1CN1CS
broken C1–H5; formed N2–C3, H5–C4
Ea = 1.69 ± 0.03 eV

* * *

C=C(C)[SiH]1CC[PH:1][NH:2][O:3]1>>C=C(C)[SiH]1CC[PH:1](=[NH:2])[O:3]1
broken N2–O3; formed P1–O3
Ea = 1.67 ± 0.03 eV

C=C(C)[SiH:1]1CCP[NH:2][O:3]1>>C=C(C)[Si:1]1([OH:3])CCP[NH:2]1
broken Si1–H4, N2–O3; formed Si1–N2, O3–H4
Ea = 1.96 ± 0.09 eV

C[C:2]([SiH]1CC[PH:3]NO1)=[CH2:1]>>C[C@H:2]1[Si@@H]2CC[P:3](NO2)[CH2:1]1
broken P3–H4; formed C1–P3, C2–H4
Ea = 3.78 ± 0.03 eV

C=C(C)[SiH]1C[CH2:1][PH:2][NH:3]O1>>C=C(C)[SiH](C[CH3:1])O[N:3]=[PH:2]
broken C1–P2, N3–H4; formed C1–H4
Ea = 4.11 ± 0.03 eV

* * *

CCC(C)(C[PH:1][CH2:2][OH:3])OC>>CCC(C)(C[P:1]=[CH2:2])OC.[OH2:3]
broken P1–H4, C2–O3; formed O3–H4
Ea = 2.46 ± 0.03 eV

CC[C:1](C)([CH2:2]PCO)[O:3]C>>CC/[C:1](C)=[CH:2]/PCO.C[OH:3]
broken C1–O3, C2–H4; formed O3–H4
Ea = 2.65 ± 0.03 eV

CC[C:1](CPCO)([CH3:2])[O:3]C>>CC[C:1](CPCO)=[CH2:2].C[OH:3]
broken C1–O3, C2–H4; formed O3–H4
Ea = 2.85 ± 0.03 eV

CCC(C)(C[PH:1][CH2:2][OH:3])OC>>CCC(C)(C[PH2:1])OC.[CH2:2]=[O:3]
broken P1–C2, O3–H4; formed P1–H4
Ea = 3.51 ± 0.03 eV

* * *

CP(CN)[CH:1]([F:2])[CH2:3]Cl>>CP(CN)/[CH:1]=[CH:3]/Cl.[FH:2]
broken C1–F2, C3–H4; formed F2–H4
Ea = 2.48 ± 0.02 eV

C[P:1](CN)[CH:2](CCl)[F:3]>>C[P:1](CN)(=[CH:2]CCl)[F:3]
broken C2–F3; formed P1–F3
Ea = 2.55 ± 0.03 eV

C[P:1](CN)[CH:2](F)[CH2:3][Cl:4]>>C[P:1](CN)[CH2:3][CH:2](F)[Cl:4]
broken P1–C2, C3–Cl4; formed P1–C3, C2–Cl4
Ea = 2.70 ± 0.03 eV

CP(CN)[CH:1](F)[CH2:2][Cl:3]>>CP(CN)[C:1](F)=[CH2:2].[ClH:3]
broken C1–H4, C2–Cl3; formed Cl3–H4
Ea = 2.74 ± 0.03 eV

* * *

CC[C:2](C)(C=[CH2:1])[CH2:3][SH:4]>>CC/[C:2](C)=C/[CH3:1].[CH2:3]=[S:4]
broken C2–C3, S4–H5; formed C1–H5
Ea = 1.70 ± 0.02 eV

CCC(C)(C[SH:3])[CH:2]=[CH2:1]>>CC[C@]1(C)C[S:3][C@H:2]1[CH3:1]
broken S3–H4; formed C1–H4, C2–S3
Ea = 2.30 ± 0.09 eV

C[C:2](C=[CH2:1])(CS)[CH2:3][CH3:4]>>C/[C:2](=C\[CH3:1])CS.[CH2:3]=[CH2:4]
broken C2–C3, C4–H5; formed C1–H5
Ea = 2.62 ± 0.02 eV

C=C[C:1](C)(CC)[CH2:2][SH:3]>>C=C[CH:1](C)CC.[CH2:2]=[S:3]
broken C1–C2, S3–H4; formed C1–H4
Ea = 3.34 ± 0.02 eV

CCC(C)([CH:2]=[CH2:1])[CH2:3]S>>CC[C@@]1(C)[C@@H:2]([CH3:1])[C@@H:3]1S
broken C3–H4; formed C1–H4, C2–C3
Ea = 3.35 ± 0.09 eV

CC(CS)(C[CH3:3])[CH:2]=[CH2:1]>>CC1(CS)C[CH2:3][CH2:1][CH2:2]1
broken C3–H4; formed C1–C3, C2–H4
Ea = 4.46 ± 0.02 eV

* * *

C=NC(=C)[CH:1]1[CH2:2][C:3]1=O>>C=NC(=C)[CH:1]=[CH2:2].[O+]#[C-:3]
broken C1–C3, C2–C3
Ea = 1.49 ± 0.09 eV

C=[C:2](N=[CH2:1])[CH:3]1C(=O)[CH2:4]1>>C=[C:2]=N[CH3:1].O=C1[CH:3]=[CH:4]1
broken C2–C3, C4–H5; formed C1–H5
Ea = 2.83 ± 0.02 eV

C=NC(=C)[CH:1]1[CH2:2][C:3]1=O>>C=NC(=C)[C:1](=[CH2:2])[CH:3]=O
broken C1–H4, C2–C3; formed C3–H4
Ea = 3.19 ± 0.02 eV

* * *

C/[C:4](F)=C1\CCC[CH:3]1[CH2:2][CH3:1]>>C[CH:4](F)C1=[CH:3]CCC1.[CH2:1]=[CH2:2]
broken C1–H5, C2–C3; formed C4–H5
Ea = 2.65 ± 0.03 eV

CCC1CCC/C1=[C:1](\[CH3:2])[F:3]>>CCC1CCCC1=[C:1]=[CH2:2].[FH:3]
broken C1–F3, C2–H4; formed F3–H4
Ea = 3.05 ± 0.03 eV

CCC1/C(=[C:4](/C)F)[CH2:3][CH2:2][CH2:1]1>>CC[C@H](C(=[CH2:3])[C@@H:4](C)F)[CH:1]=[CH2:2]
broken C1–H5, C2–C3; formed C4–H5
Ea = 3.75 ± 0.09 eV

CCC1/C(=[C:4](/C)F)[CH2:3][CH2:2][CH2:1]1>>CC[C@H](C(=[CH2:3])[C@H:4](C)F)[CH:1]=[CH2:2]
broken C1–H5, C2–C3; formed C4–H5
Ea = 3.94 ± 0.09 eV

* * *

Br[C:1]1=[CH:2]ONC1.Cl/[CH:6]=C(\[NH2:3])[C:4]#[N:5]>>Cl[C@@H:6]1C(=[NH:3])[C:4]([C@@H:2]2ONC[C@H:1]2Br)=[N:5]1
broken N3–H7; formed C1–H7, C2–C4, N5–C6
Ea = 2.86 ± 0.10 eV

Br[C:1]1=[CH:2]ONC1.Cl/[CH:6]=C(\[NH2:3])[C:4]#[N:5]>>Cl[C@H:6]1C(=[NH:3])[C:4]([C@@:1]2(Br)CNO[CH2:2]2)=[N:5]1
broken N3–H7; formed C1–C4, C2–H7, N5–C6
Ea = 2.94 ± 0.09 eV